[1,5] hydrogen shift, calculated barrier and reaction energy (gas phase, electronic energies; closed-shell steps only; machine-learned potential, ±0.03 eV)

(barrier, reaction energy; eV)
C=C=C(O)C1=NC1 | C#C/C(O)=C1/CN1 | 2.07 | 0.34
C/N=C(\C#CO)CO | C=NC(=C=CO)CO | 1.73 | -0.03
C/N=C1\CC(S)P(C)C1 | C/[NH+]=C1/CC([S-])P(C)C1 | 2.26 | 1.01
BrC#CC1=NCCO1 | BrC=C=C1N=CCO1 | 3.79 | -0.06
CC1=CC(=O)CB1 | C=C1BCC(O)=C1 | 4.17 | 0.52
CC1CCC/C1=C/C=S | CC1=C(/C=C\S)CCC1 | 1.02 | 0.00
C=NC1=C(N)CCC1(C)Br | C/N=C1\C(=N)CCC1(C)Br | 2.12 | 0.17
CC1NN=C(F)C=C1O | CC1NNC(F)=CC1=O | 3.43 | -0.08
C/C=C/C(O)C(C)=C=C=O | C=C(C#CO)C(O)/C=C/C | 3.46 | 0.86
C=C1CNCC2=C1C2 | CC1=C2C=C2CNC1 | 2.84 | 0.38